Easiest reactions found, calculated (gas phase, no zero-point energy; reactants and products apart; closed-shell steps only)

C[C@H]1[C@H](O)C[C@H]1F

| product | barrier (kcal/mol) | reaction energy (kcal/mol) |
|---|---|---|
| C[C@@H]1C=C[C@H]1O.F | 65 ± 1 | 19 ± 1 |
| C/C=C\F.C=CO | 71 ± 2 | 21 ± 1 |
| C[C@H]1C=C[C@H]1F.O | 73 ± 1 | 19 ± 1 |
| CC1=CCC1F.O | 74 ± 1 | 15 ± 1 |
| CCC(F)CC=O | 77 ± 1 | -12 ± 1 |


CCN(N)C(C)O

| product | barrier (kcal/mol) | reaction energy (kcal/mol) |
|---|---|---|
| CC=O.CCNN | 41 ± 1 | 16 ± 1 |
| C.CCN(N)C=O | 90 ± 1 | -4 ± 1 |


C/C(=N/C=S)C(C)(C)Cl

| product | barrier (kcal/mol) | reaction energy (kcal/mol) |
|---|---|---|
| CC(C)(Cl)C1(C)N=CS1 | 22 ± 1 | -2 ± 1 |
| CC(C)=C(C)/N=C\SCl | 45 ± 2 | 7 ± 1 |
| CC(C)=C(C)N=C=S.Cl | 45 ± 1 | -4 ± 1 |
| C=C(NC=S)C(C)(C)Cl | 66 ± 1 | -7 ± 1 |


C=CCBN.Cc1c[nH]sc1=O

| product | barrier (kcal/mol) | reaction energy (kcal/mol) |
|---|---|---|
| CC1(CCCBN)C=NSC1=O | 34 ± 1 | -21 ± 1 |


C/C=C(\C)CF.CP1C=NC1Cl

| product | barrier (kcal/mol) | reaction energy (kcal/mol) |
|---|---|---|
| C=C[C@](C)(CF)[C@H]1N[C@@H](Cl)P1C | 32 ± 1 | -21 ± 1 |


CC1=COSC1.COB1CNN1

| product | barrier (kcal/mol) | reaction energy (kcal/mol) |
|---|---|---|
| COB1CN([C@H]2OSC[C@@H]2C)N1 | 40 ± 1 | -25 ± 1 |